Calculated relative energies of isomers, kcal/mol (gas phase, electronic energies; best shapes found; ±0.7 kcal/mol)

CC(C)=CCC(C)(S)CN  0.0
C=C(C(C)C)C(C)(S)CN  4.1
CC1(C)C[C@H]1C[C@@](C)(N)S  4.4
CC1(C)C[C@H]1[C@](C)(S)CN  9.4